Isomers, calculated energies in kcal/mol (gas phase, no zero-point energy; best shapes found; machine-learned potential, ±0.6 kcal/mol)

isomer,energy
N=C1COC(=O)O1,0.0
N#CCOC(=O)O,1.5
O=C(O)OC1=NC1,42.5
C=C=NOC(=O)O,60.5

isomer,energy
CC(=N)CN(C)C(C)=O,0.0
CC(=O)N(C)/C=C(\C)N,2.5
C=C1CN(C)C(C)(O)N1,12.4
C=C(C)NO/C(C)=N\C,60.1

isomer,energy
Nc1ccc(C=O)cc1,0.0
N=C1C=CC(C=O)=CC1,28.7
N=C1C=CC(C=O)C=C1,32.2

isomer,energy
N#Cc1ccc(COC(=O)O)cc1,0.0
C=C1C=CC(C#N)=CC1OC(=O)O,30.9
N#CC1=C[C@H]2C3=C[C@@H]1O[C@]2(O)OC3,74.6

isomer,energy
CC(C)(N)NC(N)=O,0.0
CC(C)(N)NC(=N)O,15.3
CC(C)(N)[NH2+]C(=N)[O-],27.6
CC(C)([NH3+])/N=C(/N)[O-],35.6

isomer,energy
O=C1CC=CC(Br)C1,0.0
OC1=CC=CC(Br)C1,5.2
OC1=CC(Br)C=CC1,5.6
O[C@]12CC(Br)=C[C@H]1C2,25.4
C/C=C\C(Br)C=C=O,25.7
C=C(Br)/C=C\CC=O,27.1